Calculated reactions and barriers (electronic energies, gas phase; reactants and products apart; closed-shell steps only)

N=[C:1]=C1CC[CH2:2][CH2:3][O:4]1>>N=[CH:1]C(CC[CH:2]=[CH2:3])=[O:4]
broken C2-H5, C3-O4; formed C1-H5
Ea = 248 ± 2 kJ/mol   ΔE -52 ± 2 kJ/mol

N=[C:1]=[C:2]1CCC[CH2:3]O1>>N=[CH:1][C@:2]12CCC[C@H:3]1O2
broken C3-H4; formed C1-H4, C2-C3
Ea = 287 ± 2 kJ/mol   ΔE -49 ± 2 kJ/mol

N=C=C1CC[CH2:1][CH2:2][O:3]1>>N=C=C(CC[CH:1]=[CH2:2])[OH:3]
broken C1-H4, C2-O3; formed O3-H4
Ea = 322 ± 2 kJ/mol   ΔE 50 ± 2 kJ/mol

N=C=[C:1]1[CH2:2]CCC[O:3]1>>N=C=[C:1]=[CH:2]CCC[OH:3]
broken C1-O3, C2-H4; formed O3-H4
Ea = 358 ± 2 kJ/mol   ΔE 85 ± 2 kJ/mol

* * *

C=C[C@H](C)C[C@H:1]([SH:2])[Br:3]>>C=CC(C)C[CH:1]=[S:2].[BrH:3]
broken C1-Br3, S2-H4; formed Br3-H4
Ea = 152 ± 2 kJ/mol   ΔE 78 ± 3 kJ/mol

C=C[C@H](C)[CH2:1][C@H:2](S)[Br:3]>>C=CC(C)/[CH:1]=[CH:2]/S.[BrH:3]
broken C1-H4, C2-Br3; formed Br3-H4
Ea = 187 ± 2 kJ/mol   ΔE 83 ± 2 kJ/mol

C[C@H](C[C@@H](Br)[SH:3])[CH:2]=[CH2:1]>>C[C@@H]1C[C@@H](Br)[S:3][C@@H:2]1[CH3:1]
broken S3-H4; formed C1-H4, C2-S3
Ea = 204 ± 2 kJ/mol   ΔE -89 ± 2 kJ/mol

C[C@H](C[C@@H](Br)[SH:3])[CH:2]=[CH2:1]>>C[C@@H]1C[C@@H](Br)[S:3][CH2:1][CH2:2]1
broken S3-H4; formed C1-S3, C2-H4
Ea = 245 ± 9 kJ/mol   ΔE -96 ± 2 kJ/mol

C=C[C@H](C)[CH2:1][C@@H:2](Br)[SH:3]>>C=CC(C)/[CH:1]=[CH:2]/Br.[SH2:3]
broken C1-H4, C2-S3; formed S3-H4
Ea = 318 ± 9 kJ/mol   ΔE 93 ± 2 kJ/mol

* * *

C/C=[C:3](/[C:2](C)([SiH3])C=[CH2:1])[OH:4]>>C/[C:2]([SiH3])=C\[CH3:1].CC=[C:3]=[O:4]
broken C2-C3, O4-H5; formed C1-H5
Ea = 180 ± 3 kJ/mol   ΔE 65 ± 3 kJ/mol

C[C:3]([SiH3])(/C(O)=[CH:4]/C)[CH:2]=[CH2:1]>>C/[C:3]([SiH3])=C(\O)[CH2:4]C.[CH:1]#[CH:2]
broken C1-H5, C2-C3; formed C4-H5
Ea = 282 ± 3 kJ/mol   ΔE 148 ± 3 kJ/mol

CC([SiH3])(/C([OH:3])=[CH:4]/C)[CH:2]=[CH2:1]>>C[C@@]1([SiH3])C(=[O:3])[C@H:4](C)[C@@H:2]1[CH3:1]
broken O3-H5; formed C1-H5, C2-C4
Ea = 362 ± 3 kJ/mol   ΔE -50 ± 3 kJ/mol

* * *

C[Si]1([SiH:2](F)[SiH2:1]C)N[NH:3]1>>C[Si]1([SiH-:2]F)N[NH+:3]1[SiH2:1]C
broken Si1-Si2; formed Si1-N3
Ea = 105 ± 2 kJ/mol   ΔE 62 ± 2 kJ/mol

C[SiH2:1][SiH](F)[Si:2]1(C)N[NH:3]1>>C[Si@H:1]1[Si@@H](F)[Si@@H:2](C)N[NH:3]1
broken Si1-H4, Si2-N3; formed Si1-N3, Si2-H4
Ea = 120 ± 2 kJ/mol   ΔE -121 ± 2 kJ/mol

C[SiH2][SiH:1](F)[Si:2]1(C)[NH:3][NH:4]1>>C[SiH2][SiH:1](F)[NH:4][Si:2](C)=[NH:3]
broken Si1-Si2, N3-N4; formed Si1-N4
Ea = 157 ± 9 kJ/mol   ΔE -254 ± 2 kJ/mol

C[Si]1([SiH:2](F)[SiH2:1]C)[NH:3][NH:4]1>>C[Si@@]1([NH:3][SiH2:1]C)[Si@@H:2](F)[NH:4]1
broken Si1-Si2, N3-N4; formed Si1-N3, Si2-N4
Ea = 182 ± 2 kJ/mol   ΔE -335 ± 2 kJ/mol

C[Si:4]1([SiH:3](F)[SiH2:2][CH3:1])N[NH:5]1>>C[Si-:4]1N[NH+:5]1[SiH2:2][SiH:3](F)[CH3:1]
broken C1-Si2, Si3-Si4; formed C1-Si3, Si2-N5
Ea = 208 ± 3 kJ/mol   ΔE 16 ± 2 kJ/mol

C[SiH2:1][SiH:2](F)[Si:3]1(C)NN1>>C/[SiH:1]=[SiH:2]/F.C[SiH:3]1NN1
broken Si1-H4, Si2-Si3; formed Si3-H4
Ea = 246 ± 2 kJ/mol   ΔE 224 ± 2 kJ/mol

* * *

Br/C=C1\C[CH:3]([O:2][CH3:1])C=[N:4]1>>Br/C=C1\C[CH:3]=C[NH:4]1.[CH2:1]=[O:2]
broken C1-H5, O2-C3; formed N4-H5
Ea = 246 ± 3 kJ/mol   ΔE 62 ± 3 kJ/mol

C[O:1][CH:2]1C=N/C(=C/Br)[CH2:3]1>>Br/C=C1/N=C[CH:2]=[CH:3]1.C[OH:1]
broken O1-C2, C3-H4; formed O1-H4
Ea = 267 ± 3 kJ/mol   ΔE 44 ± 3 kJ/mol

CO[CH:1]1C=N/C(=[CH:2]/Br)C1>>CO[C:1]1=CN=C([CH2:2]Br)C1
broken C1-H3; formed C2-H3
Ea = 290 ± 3 kJ/mol   ΔE -27 ± 3 kJ/mol

COC1C/C(=C\Br)[N:2]=[CH:1]1>>COC1C/C(=C\Br)[NH:2][C:1]1
broken C1-H3; formed N2-H3
Ea = 349 ± 3 kJ/mol   ΔE 148 ± 3 kJ/mol

* * *

CC(C)(O)[CH:2]([S:1]C)[OH:3]>>CC(C)(O)[CH:2]=[O:3].C[SH:1]
broken S1-C2, O3-H4; formed S1-H4
Ea = 205 ± 2 kJ/mol   ΔE 62 ± 2 kJ/mol

CSC(O)[C:1](C)([CH3:2])[OH:3]>>CSC(O)[C:1](C)=[CH2:2].[OH2:3]
broken C1-O3, C2-H4; formed O3-H4
Ea = 289 ± 2 kJ/mol   ΔE 69 ± 2 kJ/mol

CS[CH:1](O)[C:2](C)(C)[OH:3]>>CS[C:1](O)=[C:2](C)C.[OH2:3]
broken C1-H4, C2-O3; formed O3-H4
Ea = 308 ± 2 kJ/mol   ΔE 57 ± 2 kJ/mol

CSC(O)[C:1](C)([CH3:2])[OH:3]>>CSC(O)[C:1](C)=[O:3].[CH4:2]
broken C1-C2, O3-H4; formed C2-H4
Ea = 363 ± 2 kJ/mol   ΔE 35 ± 2 kJ/mol

CS[CH:1](O)[C:2](C)(C)[OH:3]>>CS[CH2:1]O.C[C:2](C)=[O:3]
broken C1-C2, O3-H4; formed C1-H4
Ea = 390 ± 2 kJ/mol   ΔE 59 ± 2 kJ/mol

CS[CH:1]([OH:2])[C:3](C)(C)O>>CS[CH:1]=[O:2].C[CH:3](C)O
broken C1-C3, O2-H4; formed C3-H4
Ea = 393 ± 2 kJ/mol   ΔE 47 ± 2 kJ/mol

* * *

CC1SC([NH2:4])=[CH:3]1.N[C@H]1C[N:1]2[C@@H]1[O:2]2>>C[C@H]1SC(=[NH:4])[C@H:3]1[N:1]1C[C@H](N)[C@H]1[OH:2]
broken N1-O2, N4-H5; formed N1-C3, O2-H5
Ea = 89 ± 4 kJ/mol   ΔE -301 ± 4 kJ/mol

C1[C@H]([NH2:1])[C@H]2ON12.CC1SC(N)=[CH:2]1>>C[C@H]1S[C-](N)[C@@H:2]1[NH2+:1][C@H]1CN2O[C@H]12
formed N1-C2
Ea = 211 ± 4 kJ/mol   ΔE 204 ± 4 kJ/mol

* * *

CC/[CH:1]=C(\OC)[CH2:2][NH:3][CH3:4]>>CC[CH2:1]C(OC)=[CH2:2].[NH:3]=[CH2:4]
broken C2-N3, C4-H5; formed C1-H5
Ea = 225 ± 3 kJ/mol   ΔE 48 ± 3 kJ/mol

* * *

[CH2+]/C(C)=[CH:4]/[CH:3]1[CH2:1][CH2:2]1>>[CH2+]/C(C)=[CH:4]/[CH2:2][CH:3]=[CH2:1]
broken C1-C2, C3-C4; formed C2-C4
Ea = 83 ± 1 kJ/mol   ΔE 30 ± 1 kJ/mol

* * *

C[C@@:1]1([OH:2])[C@@H](S)[C:3]1=C=O>>C[C:1](C(S)[CH:3]=C=O)=[O:2]
broken C1-C3, O2-H4; formed C3-H4
Ea = 132 ± 2 kJ/mol   ΔE -118 ± 2 kJ/mol

C[C@]1(O)[C:1](=C=O)[C@@H:2]1[SH:3]>>CC(O)([CH:1]=C=O)[CH:2]=[S:3]
broken C1-C2, S3-H4; formed C1-H4
Ea = 142 ± 2 kJ/mol   ΔE -76 ± 2 kJ/mol

C[C@@:1]1([OH:2])[C@@H](S)[C:3]1=C=[O:4]>>C[C:1](C(S)[C:3]#C[OH:4])=[O:2]
broken C1-C3, O2-H5; formed O4-H5
Ea = 156 ± 2 kJ/mol   ΔE 12 ± 2 kJ/mol

C[C@]1(O)[C:1](=C=[O:2])[C@@H:3]1[SH:4]>>CC(O)([C:1]#C[OH:2])[CH:3]=[S:4]
broken C1-C3, S4-H5; formed O2-H5
Ea = 167 ± 2 kJ/mol   ΔE 60 ± 2 kJ/mol

O[C@:2]1([CH3:1])[C@@H](S)[C:3]1=C=[O:4]>>O[C:2](C(S)[C:3]#C[OH:4])=[CH2:1]
broken C1-H5, C2-C3; formed O4-H5
Ea = 207 ± 2 kJ/mol   ΔE 66 ± 2 kJ/mol

C[C@:1]1([OH:2])C(=[C:3]=O)[C@@H]1S>>C[C:1]1=C([C:3](=O)[OH:2])C1S
broken C1-O2; formed O2-C3
Ea = 244 ± 2 kJ/mol   ΔE -47 ± 2 kJ/mol

* * *

C[N:3]1C=[C:4](C)C(=[CH2:1])[O:2]1>>C/[N:3]=C\[C:4]1(C)C(=[O:2])[CH2:1]1
broken O2-N3; formed C1-C4
Ea = 145 ± 9 kJ/mol   ΔE -10 ± 2 kJ/mol

C=C1[O:1][N:2](C)[CH:3]=[C:4]1C>>C=C1[O:1]/[C:3](=[N:2]\C)[CH:4]1C
broken O1-N2, C3-H5; formed O1-C3, C4-H5
Ea = 261 ± 2 kJ/mol   ΔE -86 ± 2 kJ/mol

* * *

O=C=C1C[N:1]2C1=C[CH2:2]2>>O=C=C1C[N:1]=C1C=[CH2:2]
broken N1-C2
Ea = 59 ± 2 kJ/mol   ΔE -193 ± 2 kJ/mol

O=C=[C:1]1[CH2:2][N:3]2CC=[C:4]12>>O=C=[C:1]=[C:4]=CC[N:3]=[CH2:2]
broken C1-C2, N3-C4
Ea = 154 ± 2 kJ/mol   ΔE -112 ± 2 kJ/mol

O=[C:1]=C1CN2C1=C[CH2:2]2>>O=[CH:1]C1=C2C=[CH:2]N2C1
broken C2-H3; formed C1-H3
Ea = 246 ± 2 kJ/mol   ΔE 2 ± 2 kJ/mol